Calculated barriers (gas phase, electronic energies; relative to separate molecules; closed-shell steps only; machine-learned potential)

Reactions of COC(=O)C/N=C/F

| product | barrier (kcal/mol) |
|---|---|
| CO[C@@H]1C=N[C@H](F)O1 | 68.8 ± 0.6 |
| CO/C([O-])=C/[NH+]=C/F | 68.8 ± 0.6 |
| CO/C(O)=C\N=C\F | 71.8 ± 0.6 |
| CO.O=C=C/N=C/F | 74.5 ± 0.6 |
| COC1CN=C(F)O1 | 96.2 ± 0.6 |
| C=O.O[C]C/N=C/F | 106.4 ± 0.6 |

Reactions of C=C1CC1(C)F.Cc1nccn1O

| product | barrier (kcal/mol) |
|---|---|
| CC1=N[C@@H](CC2=C[C@]2(C)F)CN1O | 41.6 ± 0.9 |
| Cc1nccn1O[C@@]1(C)C[C@]1(C)F | 49.2 ± 0.9 |
| C=C1C[C@@]1(F)C[C@@H]1C=N[C@@H](C)N1O | 66.8 ± 0.9 |

Reactions of ON1C(=S)C1[SH+][C-]1C23OC12C3F

| product | barrier (kcal/mol) |
|---|---|
| ON1C(=S)[C@@H]1S[C][C@]12O[C@H]1[C@H]2F | 31.1 ± 0.9 |
| ON1C(=S)[C@@H]1S[C@@H]1[C@@]23O[C@@]12[C@H]3F | 31.4 ± 1.0 |

Reactions of C=NCC(=O)OC.O=CO

| product | barrier (kcal/mol) |
|---|---|
| C=NCC(O)(OC)OC=O | 12.7 ± 0.7 |
| COC(=O)/C=N/CC(O)O | 40.5 ± 0.7 |
| COC(=O)/C=N\COCO | 52.7 ± 0.7 |

Reactions of CC(C)(N=O)C1=C(S)CCC1

| product | barrier (kcal/mol) |
|---|---|
| CC1(C)C2=C(CCC2)S[NH+]1[O-] | 19.0 ± 2.1 |
| CC(C)([NH+]=O)C1=C([S-])CCC1 | 21.5 ± 0.8 |
| CC(C)(N=O)C1CCCC1=S | 48.9 ± 0.8 |
| C.C/C(N=O)=C1/CCCC1=S | 66.6 ± 2.1 |

Reactions of O=C1C=CN(Cl)C(O)C1

| product | barrier (kcal/mol) |
|---|---|
| O=CCC(=O)C/C=N/Cl | 43.0 ± 0.6 |
| C=C(O)/C=C\N(Cl)C=O | 50.3 ± 0.6 |
| C=CO.O=C=C/C=N/Cl | 56.1 ± 0.6 |
| O=CCC(=O)/C=C\NCl | 64.0 ± 0.6 |
| O=C1C[C@@H]2O[C@H](C1)N2Cl | 81.6 ± 0.6 |
| O=C1C[C@@H]2O[C@H]1CN2Cl | 84.3 ± 0.6 |

Reactions of NC1C=COC=C1

| product | barrier (kcal/mol) |
|---|---|
| C#C.N/C=C/C=O | 67.8 ± 0.5 |
| C1=C[C@@H]2N[C@@H]2CO1 | 82.6 ± 0.5 |
| N/C=C\C1C=CO1 | 91.4 ± 2.1 |
| C=C/C(N)=C\C=O | 98.2 ± 0.5 |

Reactions of CCC(=O)/C(C)=C\S

| product | barrier (kcal/mol) |
|---|---|
| CC/C(O)=C(\C)C=S | 4.3 ± 0.6 |
| CCC(=O)C1(C)CS1 | 52.2 ± 2.1 |
| C=C.CC(=C=O)CS | 72.6 ± 0.6 |